Computed reactions, easiest found (gas phase, electronic energies; relative to separate molecules; from a machine-learned potential, ±3 kJ/mol)

reactant: NC=O.Nc1ccccc1
product: N=C1C=CC=C[C@H]1[C@@H](N)O
barrier: 163 kJ/mol
reaction energy: 97 kJ/mol

reactant: NC=O.Nc1ccccc1
product: N=C1C=CC=C[C@H]1[C@H](N)O
barrier: 191 kJ/mol
reaction energy: 98 kJ/mol

reactant: NC=O.Nc1ccccc1
product: NC1=C[C@H]2C=C[C@@H]1[C@H](N)O2
barrier: 227 kJ/mol
reaction energy: 160 kJ/mol